Easiest computed reactions found for CC(=O)OC1CS1, by partner (gas phase, no zero-point energy; relative to the pair in contact; products in contact; ±0.7 kcal/mol)

| partner | products | barrier (kcal/mol) | reaction energy (kcal/mol) |
|---|---|---|---|
| hydroxide | CC(=O)O.O=CC[S-] | 2 | -36 |
| cyanomethanide | CC(=O)CC#N.O=CC[S-] | 4 | -34 |
| fluoride | CC(=O)OC(F)C[S-] | 7 | -22 |
| acetaldehyde enolate | C=COCC([S-])OC(C)=O | 9 | -19 |
| acetate | CC(=O)OCC([S-])OC(C)=O | 14 | -10 |
| chloride | CC(=O)OC(Cl)C[S-] | 16 | 4 |
| dihydrogen phosphate | C=COC(C)=O.O=P(O)(O)O[S-] | 32 | 26 |